Calculated reactions (gas phase, electronic energies; machine-learned potential, ±3 kJ/mol)

reactant: C=[N:1]/[N:2]=[CH:3]/[B:4](C)CC
product: C=[N:1][B:4](C)CC.[N:2]#[CH:3]
bonds: broken N1-N2, C3-B4; formed N1-B4
barrier: 142 kJ/mol

* * *

reactant: OB(CO[C:1](C[SiH3])=[NH:2])[OH:3]
product: OB1CO[C:1](C[SiH3])([NH2:2])[O:3]1
bonds: broken O3-H4; formed C1-O3, N2-H4
barrier: 120 kJ/mol

reactant: OB(O)COC(=[NH:1])[CH2:2][SiH3]
product: OB(O)CO/C([NH2:1])=[CH:2]/[SiH3]
bonds: broken C2-H3; formed N1-H3
barrier: 282 kJ/mol

reactant: N=[C:2]([O:1]CB(O)O)[CH2:3][SiH3]
product: N=[C:2]=[CH:3][SiH3].OB(O)C[OH:1]
bonds: broken O1-C2, C3-H4; formed O1-H4
barrier: 330 kJ/mol

reactant: OB(O)CO[C:1](C[SiH3:3])=[NH:2]
product: OB(O)CO[CH:1]1C[SiH2:3][NH:2]1
bonds: broken Si3-H4; formed C1-H4, N2-Si3
barrier: 337 kJ/mol